Lowest calculated barriers found (gas phase, no zero-point energy; reactants and products apart; closed-shell steps only; machine-learned potential)

Reactions of C=C1[C@H](C)O[C@H]1F
* CC1OC=C1CF, barrier 61 ± 1 kcal/mol; reaction energy +10 ± 1 kcal/mol  ([1,3] shift of a group)
* C=CC(=C)C(O)F, barrier 62 ± 1 kcal/mol; reaction energy -12 ± 1 kcal/mol
* C=C=CC.O=CF, barrier 63 ± 2 kcal/mol; reaction energy +9 ± 1 kcal/mol  (retro-[2+2] cycloaddition)

Reactions of N#CC=C=CO.O=C(Cl)C(O)Br
* N#C/C=C(\C=O)[C@](O)(Cl)[C@H](O)Br, barrier 13 ± 1 kcal/mol; reaction energy -34 ± 1 kcal/mol  (addition)
* N=C(C=C=CO)O/C(Cl)=C(\O)Br, barrier 45 ± 1 kcal/mol; reaction energy +10 ± 1 kcal/mol  (addition)
* C#C[C@H](O)O[C@](Cl)(C#N)[C@@H](O)Br, barrier 54 ± 1 kcal/mol; reaction energy +8 ± 1 kcal/mol
* C#C[C@H](O)O[C@@](Cl)(C#N)[C@@H](O)Br, barrier 56 ± 1 kcal/mol; reaction energy +9 ± 1 kcal/mol

Reactions of CSC(C)(N)N(C=O)CN
* CC(=N)N(C=O)CN.CS, barrier 35 ± 1 kcal/mol; reaction energy +7 ± 1 kcal/mol  (loss of methanethiol)
* C=N.CSC(C)(N)/N=C/O, barrier 38 ± 1 kcal/mol; reaction energy +28 ± 1 kcal/mol
* C=N.CSC(C)(N)NC=O, barrier 55 ± 1 kcal/mol; reaction energy +18 ± 1 kcal/mol
* CSC(C)(/N=C\[O-])[NH2+]CN, barrier 62 ± 1 kcal/mol; reaction energy +29 ± 1 kcal/mol  ([1,3] shift of a group)

Reactions of CO[C@H]1NC[C@@]1(C)N(C)S
* CN(S)C1(C)C=NC1.CO, barrier 62 ± 1 kcal/mol; reaction energy +18 ± 1 kcal/mol  (loss of methanol)
* C=C(C)N(C)S.COC=N, barrier 70 ± 2 kcal/mol; reaction energy -2 ± 1 kcal/mol  (retro-[2+2] cycloaddition)
* C=C1CNC1OC.CNS, barrier 72 ± 1 kcal/mol; reaction energy +24 ± 1 kcal/mol
* C=N.CO/C=C(/C)N(C)S, barrier 75 ± 1 kcal/mol; reaction energy +18 ± 1 kcal/mol  (retro-[2+2] cycloaddition)
* C=NC(OC)/C(C)=N/C.S, barrier 78 ± 1 kcal/mol; reaction energy -1 ± 1 kcal/mol  (loss of hydrogen sulfide)

Reactions of CC(=C1CCC1)C(C)Cl
* C/C=C(/C)C1=CCC1.Cl, barrier 46 ± 1 kcal/mol; reaction energy +19 ± 1 kcal/mol  (loss of hydrogen chloride)
* C=CC(C)=C1CCC1.Cl, barrier 48 ± 1 kcal/mol; reaction energy +17 ± 1 kcal/mol  (loss of hydrogen chloride)
* C/C=C(/C)C1(CCl)CC1, barrier 62 ± 1 kcal/mol; reaction energy +3 ± 1 kcal/mol
* C.C/C(=C\Cl)C1=CCC1, barrier 82 ± 2 kcal/mol; reaction energy +24 ± 1 kcal/mol  (loss of methane)

Reactions of COC(S)COCCN
* CO.NCCOCC=S, barrier 41 ± 1 kcal/mol; reaction energy +18 ± 1 kcal/mol  (loss of methanol)
* C=C(S)OC.NCCO, barrier 74 ± 1 kcal/mol; reaction energy +12 ± 1 kcal/mol
* CS.NCCOCC=O, barrier 78 ± 1 kcal/mol; reaction energy +7 ± 1 kcal/mol  (loss of methanethiol)
* C=N.[CH2-][OH+]CC(S)OC, barrier 101 ± 1 kcal/mol; reaction energy +105 ± 1 kcal/mol

Reactions of CC(C)C1(N)[BH2-][NH2+]CC1
* C=C.CC(C)C(=[NH2+])[BH2-]N, barrier 59 ± 1 kcal/mol; reaction energy +31 ± 1 kcal/mol  (retro-[3+2] cycloaddition)
* CC(C)C1=[BH-][NH2+]CC1.N, barrier 91 ± 1 kcal/mol; reaction energy +25 ± 1 kcal/mol  (loss of ammonia)
* C[C@H]1CC[NH2+][BH2-][C@]1(C)N, barrier 110 ± 1 kcal/mol; reaction energy -4 ± 1 kcal/mol

Reactions of C#CC(OC)=C1CC1
* C=C1CC=C=C1OC, barrier 57 ± 1 kcal/mol; reaction energy -2 ± 1 kcal/mol  ([1,5] shift of a group)

Reactions of C#CC(C)(F)Cl.OC1=NCC1Br
* C[C@](F)(Cl)/C=C/[C@]1(O)N=C[C@@H]1Br, barrier 37 ± 1 kcal/mol; reaction energy -35 ± 1 kcal/mol  (addition)
* C=C([C@](C)(F)Cl)[C@@]1(O)N=C[C@H]1Br, barrier 38 ± 1 kcal/mol; reaction energy -33 ± 1 kcal/mol  (addition)
* CC(F)(Cl)/C=C/N1CC(Br)=C1O, barrier 38 ± 1 kcal/mol; reaction energy -26 ± 1 kcal/mol  (addition)
* C[C@](F)(Cl)/C=C/[C@@]1(O)N=C[C@@H]1Br, barrier 40 ± 1 kcal/mol; reaction energy -36 ± 1 kcal/mol  (addition)
* C=C([C@](C)(F)Cl)[C@]1(O)N=C[C@H]1Br, barrier 42 ± 1 kcal/mol; reaction energy -35 ± 1 kcal/mol  (addition)
* C[C@](F)(Cl)/C=C/OC1=NC[C@H]1Br, barrier 51 ± 1 kcal/mol; reaction energy -33 ± 1 kcal/mol  (addition)

Reactions of CC1=CSSC1.N/C=N\OC=O
* C=C1CSS[C@H]1[C@@H](O)O/N=C\N, barrier 40 ± 1 kcal/mol; reaction energy -3 ± 1 kcal/mol  (addition)
* CC1=CSS[C@H]1[C@@H](O)O/N=C\N, barrier 45 ± 1 kcal/mol; reaction energy -8 ± 1 kcal/mol  (addition)
* CC1(N(C=N)OC=O)CSSC1, barrier 50 ± 1 kcal/mol; reaction energy -5 ± 1 kcal/mol  (addition)

Reactions of CC1=CN[C@H]2[C@H](C)[C@@]2(C#N)O1
* CCC1(C#N)C=NC=C(C)O1, barrier 81 ± 2 kcal/mol; reaction energy -15 ± 1 kcal/mol

Reactions of CC1(C=O)C=CC=NC1
* CC1=CC=CN(C=O)C1, barrier 37 ± 1 kcal/mol; reaction energy -17 ± 1 kcal/mol  ([1,5] shift of a group)
* C=N/C=C\C=C(/C)C=O, barrier 43 ± 1 kcal/mol; reaction energy +11 ± 1 kcal/mol  (ring opening)
* CC1(C=O)C=NC=CC1, barrier 43 ± 1 kcal/mol; reaction energy 0 ± 1 kcal/mol  ([1,5] hydrogen shift)
* C[C@]12C=C[C@H](N=C1)[C@@H]2O, barrier 60 ± 1 kcal/mol; reaction energy +7 ± 1 kcal/mol
* C=O.Cc1cccnc1, barrier 60 ± 1 kcal/mol; reaction energy -3 ± 1 kcal/mol  (loss of formaldehyde)
* CC1(C=O)C=C[CH-][NH+]=C1, barrier 64 ± 1 kcal/mol; reaction energy +19 ± 1 kcal/mol  ([1,2] hydrogen shift)
* CC1=CC=CNC1.[C-]#[O+], barrier 64 ± 2 kcal/mol; reaction energy 0 ± 1 kcal/mol  (loss of carbon monoxide)
* C[C@]1(C=O)C=N[C@H]2C[C@H]21, barrier 71 ± 1 kcal/mol; reaction energy +9 ± 1 kcal/mol